Computed reactions, easiest found (gas phase, electronic energies; reactants and products apart; from a machine-learned potential, ±0.6 kcal/mol)

Reactions of F.O=C(O)C1CS1

| product | barrier (kcal/mol) | reaction energy (kcal/mol) | kind |
|---|---|---|---|
| OC(O)(F)C1CS1 | 33 | -2 | addition |
| O.O=C(F)C1CS1 | 40 | +7 |  |
| O=C(O)C(F)CS | 56 | -8 |  |

Reactions of C#[N+][O-].O=C(O)CC1CS1

| product | barrier (kcal/mol) | reaction energy (kcal/mol) | kind |
|---|---|---|---|
| O=C(O)CC1C[S+]1/C=N\[O-] | 21 | +12 | addition |

Reactions of CO[C@H]1B([SiH3])[C@@]12C[C@H](C)C2

| product | barrier (kcal/mol) | reaction energy (kcal/mol) | kind |
|---|---|---|---|
| C/[O+]=C/C12CC(C)C1[BH-]2[SiH3] | 13 | -21 |  |
| C=O.CC1CC(=CB[SiH3])C1 | 54 | -9 | loss of formaldehyde |